Computed reactions, easiest found (gas phase, no zero-point energy; relative to separate molecules; products apart, ions in contact; closed-shell steps only)

From CC[C@@](C)(N)[C@H](N)F
- CCC(C)(N)C=N.F: barrier 43.6 ± 0.6 kcal/mol, energy change 16.8 ± 0.6 kcal/mol
- C=C(CC)C(N)F.N: barrier 73.7 ± 0.6 kcal/mol, energy change 19.0 ± 0.6 kcal/mol
- C.CCC(=N)C(N)F: barrier 90.6 ± 2.1 kcal/mol, energy change 16.8 ± 0.6 kcal/mol
- CCC(C)N.N=CF: barrier 103.8 ± 0.6 kcal/mol, energy change 23.7 ± 0.6 kcal/mol
- CC.CC(=N)C(N)F: barrier 106.2 ± 0.6 kcal/mol, energy change 18.6 ± 0.6 kcal/mol

From C#CC(S)C=N.CNC/C=C/Cl
- CN/C=C\[C@@H](Cl)/C=C/[C@@H](S)C=N: barrier 32.5 ± 0.8 kcal/mol, energy change -45.2 ± 0.8 kcal/mol
- C=C([C@H](Cl)/C=C\NC)[C@@H](S)C=N: barrier 33.0 ± 0.8 kcal/mol, energy change -46.7 ± 0.8 kcal/mol
- C=C([C@@H](S)C=N)[C@@H](Cl)/C=C/NC: barrier 34.0 ± 0.8 kcal/mol, energy change -47.0 ± 0.8 kcal/mol
- CN/C=C/[C@@H](Cl)/C=C/[C@H](S)C=N: barrier 34.5 ± 0.8 kcal/mol, energy change -44.9 ± 0.8 kcal/mol
- C#C/C(S)=C\NC(Cl)CCNC: barrier 37.0 ± 0.8 kcal/mol, energy change -30.4 ± 0.8 kcal/mol
- C#C/C(S)=C\NC(CCl)CNC: barrier 37.9 ± 0.8 kcal/mol, energy change -27.7 ± 0.8 kcal/mol
- C=CC(S)C=N.C=[NH+][CH-]/C=C/Cl: barrier 53.7 ± 0.9 kcal/mol, energy change 4.2 ± 0.9 kcal/mol

From C[C@@H]1[C@@H](Cl)[C@@H](Cl)N(C)[C@H]1C
- CC1=CC=[N+](C)C1C.Cl.[Cl-]: barrier 62.8 ± 0.7 kcal/mol, energy change 6.2 ± 0.7 kcal/mol
- CCl.C[C@H]1[C@H](C)N=C[C@@H]1Cl: barrier 77.7 ± 0.7 kcal/mol, energy change 15.4 ± 0.7 kcal/mol

From CC1(C(=O)CO)CC1
- CC1CC1.O=C=CO: barrier 82.2 ± 0.3 kcal/mol, energy change 47.8 ± 0.3 kcal/mol
- C=O.CC1(C=O)CC1: barrier 105.7 ± 0.3 kcal/mol, energy change 25.5 ± 0.3 kcal/mol

From C=N/C=C(\C)N.NPF
- C/N=C/C(C)(N)P(N)F: barrier 34.9 ± 2.1 kcal/mol, energy change -26.4 ± 0.6 kcal/mol
- C=N[C@@H]([C@H](C)N)P(N)F: barrier 36.2 ± 0.6 kcal/mol, energy change -21.9 ± 0.6 kcal/mol
- C/N=C/C(C)=N.N=[PH2]F: barrier 47.3 ± 0.7 kcal/mol, energy change 17.2 ± 0.6 kcal/mol
- C=NC(PN)C(C)=N.F: barrier 51.2 ± 0.7 kcal/mol, energy change 17.5 ± 0.6 kcal/mol

From CN(N)C(=C=C(N)N)CF
- C[NH+](N)C(=C=C([NH-])N)CF: barrier 26.8 ± 0.7 kcal/mol, energy change 25.2 ± 0.7 kcal/mol
- CN(N)C(=C=C([NH-])[NH3+])CF: barrier 51.2 ± 0.7 kcal/mol, energy change 34.2 ± 0.7 kcal/mol
- CN=N.NC(N)C#CCF: barrier 53.0 ± 0.7 kcal/mol, energy change 25.5 ± 0.7 kcal/mol
- C=NN.NC(N)C#CCF: barrier 58.7 ± 0.7 kcal/mol, energy change 23.3 ± 0.7 kcal/mol
- CC(=C(N)N)/C(CF)=N/N: barrier 66.3 ± 0.8 kcal/mol, energy change -34.3 ± 0.7 kcal/mol

From CC=C=C(CC)C(O)(Br)CO
- C/C=C/C(Br)(CC)C(=O)CO: barrier 48.0 ± 0.8 kcal/mol, energy change -17.3 ± 0.8 kcal/mol
- C/C=C\C(CC)=C(/O)Br.C=O: barrier 50.7 ± 0.8 kcal/mol, energy change 14.2 ± 0.8 kcal/mol
- C=O.CC=C=C(CC)C(O)Br: barrier 101.2 ± 0.8 kcal/mol, energy change 23.9 ± 0.8 kcal/mol

From C[C@@H]1CNC[C@@H]2ON12
- CC1CNCN1C=O: barrier 35.7 ± 2.1 kcal/mol, energy change -59.0 ± 0.6 kcal/mol
- C[C@@H]1CN[C@@H]2[C@H](O)N12: barrier 56.2 ± 2.1 kcal/mol, energy change -26.2 ± 0.6 kcal/mol